Calculated barriers (gas phase, no zero-point energy; ±0.6 kcal/mol)

Start: C=CN(CS)C(C)(C)C
* C/C=[N+](\C[S-])C(C)(C)C, Ea = 22.3 kcal/mol
* C=C[NH+](C[S-])C(C)(C)C, Ea = 34.3 kcal/mol
* C/C=[N+](/C[S-])C(C)(C)C, Ea = 42.5 kcal/mol
* C=C.CC(C)(C)/N=C/S, Ea = 80.3 kcal/mol
* C=[C-][NH+](CS)C(C)(C)C, Ea = 87.1 kcal/mol

---

Start: CCC(N)(P)OCN
* CCC(=N)P.NCO, Ea = 45.9 kcal/mol
* CCC(=P)OCN.N, Ea = 47.9 kcal/mol
* C=N.CCC(N)(O)P, Ea = 51.9 kcal/mol

---

Start: CC1(CCl)OCNCS1
* CC1(Cl)CSCNCO1, Ea = 39.8 kcal/mol
* C=NCOC(C)(S)CCl, Ea = 50.3 kcal/mol
* C/C(=C\Cl)SCNCO, Ea = 67.1 kcal/mol
* C/C(=C/Cl)SCNCO, Ea = 69.4 kcal/mol
* C=C(CCl)SCNCO, Ea = 71.7 kcal/mol